Calculated reactions and barriers (gas phase, electronic energies; products apart; closed-shell steps only; machine-learned potential)

reactant: C[C:2](C)(C#[CH:1])[CH:3](C)C=[CH2:4]
product: C[C:2](C)=C=[CH:1][CH2:4]/C=[CH:3]/C
bonds: broken C2–C3; formed C1–C4
reaction energy: -4.0 ± 0.4 kcal/mol
barrier: 35.5 ± 0.4 kcal/mol

reactant: C=C[CH:3]([C:2](C)(C)C#[CH:1])[CH3:4]
product: C=C[CH:3]=[CH2:4].C[C:2](C)=C=[CH2:1]
bonds: broken C2–C3, C4–H5; formed C1–H5
reaction energy: 19.2 ± 0.4 kcal/mol
barrier: 58.0 ± 0.4 kcal/mol

reactant: C=[CH:4][CH:3](C)[C:2](C)(C)C#[CH:1]
product: C=[C:4]=[CH:3]C.C[C:2](C)=C=[CH2:1]
bonds: broken C2–C3, C4–H5; formed C1–H5
reaction energy: 32.0 ± 0.4 kcal/mol
barrier: 70.4 ± 0.4 kcal/mol

reactant: CC(C=[CH2:3])C(C)(C)[C:2]#[CH:1]
product: CC1C=[CH:3][C:2](=[CH2:1])C1(C)C
bonds: broken C3–H4; formed C1–H4, C2–C3
reaction energy: -35.4 ± 0.4 kcal/mol
barrier: 76.7 ± 0.4 kcal/mol

reactant: CC(C(C)(C)C#[CH:1])[CH:2]=[CH2:3]
product: CC1C(C)(C)C#[C:1][CH2:3][CH2:2]1
bonds: broken C1–H4; formed C1–C3, C2–H4
reaction energy: 13.2 ± 0.4 kcal/mol
barrier: 99.7 ± 0.4 kcal/mol

reactant: C#CC(C)(C(C)[CH:2]=[CH2:3])[CH3:1]
product: C#C[C@@]1(C)[C@@H](C)[CH2:2][CH2:3][CH2:1]1
bonds: broken C1–H4; formed C1–C3, C2–H4
reaction energy: -17.2 ± 0.4 kcal/mol
barrier: 110.4 ± 0.4 kcal/mol

reactant: CC(C)[C@H:2]1C[C@@H:1]1[CH2:3]C#N
product: CC(C)[CH2:2]C/[CH:1]=[CH:3]/C#N
bonds: broken C1–C2, C3–H4; formed C2–H4
reaction energy: -5.4 ± 0.6 kcal/mol
barrier: 77.0 ± 2.1 kcal/mol

reactant: CC(C)[C@H:2]1C[C@@H:1]1[CH2:3]C#[N:4]
product: C(=[CH2:3])=[NH:4].CC(C)[C:2]1=[CH:1]C1
bonds: broken C1–C3, C2–H5; formed N4–H5
reaction energy: 74.8 ± 0.6 kcal/mol
barrier: 89.2 ± 0.7 kcal/mol

reactant: CC(C)[C@H]1[CH2:1][C@@H:2]1[CH2:3]C#[N:4]
product: C(=[CH2:3])=[NH:4].CC(C)C1[CH:1]=[CH:2]1
bonds: broken C1–H5, C2–C3; formed N4–H5
reaction energy: 78.0 ± 0.6 kcal/mol
barrier: 89.9 ± 0.7 kcal/mol

reactant: CC(C)[C@H:1]1C[C@@H]1CC#[N:2]
product: CC(C)[C@@:1]12C[C@@H]1C[C][NH:2]2
bonds: broken C1–H3; formed C1–N2, N2–H3
reaction energy: 39.1 ± 0.6 kcal/mol
barrier: 95.0 ± 0.6 kcal/mol

reactant: CC(C)[C@H:3]1[CH2:1][C@@H:2]1CC#N
product: CC(C)[CH2:3]/[CH:1]=[CH:2]/CC#N
bonds: broken C1–H4, C2–C3; formed C3–H4
reaction energy: -4.1 ± 0.6 kcal/mol
barrier: 100.2 ± 0.6 kcal/mol

reactant: CN(C)[C@@H:1]1C[C@H:2]1C#[CH:3]
product: CN(C)[CH:1]1C[CH:2]=C=[CH:3]1
bonds: broken C1–C2; formed C1–C3
reaction energy: 27.0 ± 0.6 kcal/mol
barrier: 54.8 ± 0.6 kcal/mol

reactant: C#C[C@H:3]1[CH2:1][C@@H:2]1N(C)C
product: C#C/[CH:3]=[CH:1]/[CH2:2]N(C)C
bonds: broken C1–H4, C2–C3; formed C2–H4
reaction energy: -5.8 ± 0.6 kcal/mol
barrier: 58.8 ± 0.6 kcal/mol

reactant: C#C[C@@H:3]1[CH2:1][C@H:2]1N(C)C
product: C#C[CH2:3]/[CH:1]=[CH:2]/N(C)C
bonds: broken C1–H4, C2–C3; formed C3–H4
reaction energy: -7.8 ± 0.6 kcal/mol
barrier: 62.7 ± 2.1 kcal/mol

reactant: C#C[C@@H:1]1C[C@H]1[N:2](C)C
product: [CH-]=C=[C:1]1CC1[NH+:2](C)C
bonds: broken C1–H3; formed N2–H3
reaction energy: 56.9 ± 0.6 kcal/mol
barrier: 62.8 ± 0.6 kcal/mol

reactant: C#C[C@H:3]1[CH2:1][C@@H:2]1N(C)C
product: C#C[CH2:3][C:2](N(C)C)=[CH2:1]
bonds: broken C1–C3, C2–H4; formed C3–H4
reaction energy: -7.7 ± 0.6 kcal/mol
barrier: 67.5 ± 0.6 kcal/mol

reactant: C#C[C@@H:3]1[CH2:1][C@H:2]1N(C)C
product: C#C/[CH:3]=[C:2](\N(C)C)[CH3:1]
bonds: broken C1–C3, C2–H4; formed C1–H4
reaction energy: -11.1 ± 0.6 kcal/mol
barrier: 70.8 ± 2.1 kcal/mol

reactant: CCC(C)([NH:1]C)[NH:2]S
product: CCC(C)([NH2+:1]C)[N-:2]S
bonds: broken N2–H3; formed N1–H3
reaction energy: 42.4 ± 0.6 kcal/mol
barrier: 46.9 ± 0.6 kcal/mol

reactant: CC[C:1](C)([NH:2]C)[NH:3]S
product: CC/[C:1](C)=[N:2]/C.S[NH2:3]
bonds: broken C1–N3, N2–H4; formed N3–H4
reaction energy: 14.5 ± 0.6 kcal/mol
barrier: 54.0 ± 0.6 kcal/mol

reactant: CC[C:1](C)([NH:2]C)[NH:3]S
product: CC/[C:1](C)=[N:2]\C.S[NH2:3]
bonds: broken C1–N3, N2–H4; formed N3–H4
reaction energy: 15.3 ± 0.6 kcal/mol
barrier: 54.5 ± 0.6 kcal/mol

reactant: CC[C:1](NC)([CH3:2])[NH:3]S
product: CC/[C:1](NC)=[N:3]\S.[CH4:2]
bonds: broken C1–C2, N3–H4; formed C2–H4
reaction energy: 3.7 ± 0.6 kcal/mol
barrier: 85.2 ± 0.6 kcal/mol

reactant: CC[C:1](NS)([CH3:2])[NH:3]C
product: CC/[C:1](NS)=[N:3]\C.[CH4:2]
bonds: broken C1–C2, N3–H4; formed C2–H4
reaction energy: 10.3 ± 0.6 kcal/mol
barrier: 86.2 ± 2.1 kcal/mol